Loss of acetaldehyde, calculated barrier and reaction energy (gas phase, electronic energies; products apart; closed-shell steps only; from a machine-learned potential, ±3 kJ/mol)

barrier, reaction energy in kJ/mol
C=N[C@@](C)(CC)[C@@H](C)O>>CC/C(C)=N/C.CC=O  191  42
CC[C@@H](Br)N(C)[C@H](C)O>>CC=O.CCC(Br)NC  199  65
COC(=O)C(C)(O)C(C)=O>>CC=O.COC(=O)C(C)=O  420  90
CCOC(PCO)C(C)=O>>CC=O.CCO/C=P\CO  266  117
C=C=C(C)C(F)OCC>>C=C/C(C)=C\F.CC=O  218  -5
C=C=C(OCC)C(C)=N>>CC#CC(C)=N.CC=O  211  25